[1,5] hydrogen shift: 10 computed examples (electronic energies, gas phase; closed-shell steps only)

(barrier, reaction energy; kcal/mol)
CC(C)=C1C=CC=[O+]1>>C=C(C)C1=[O+]CC=C1  72.5 ± 0.5  5.0 ± 0.3
C=NC(=C=N)OC>>C/N=C(\C#N)OC  23.4 ± 0.5  -37.9 ± 0.5
C/C(N)=C(\C)C1=NC1>>C/C(=C1C=N\1)C(C)N  108.5 ± 0.6  27.5 ± 0.6
OCC1=CCCC=N1>>OCC1=NC=CCC1  43.3 ± 0.6  -3.5 ± 0.6
CS(=O)C([O-])C[S+](C)C>>[CH2-][S+](C)CC(O)S(C)=O  12.5 ± 0.7  6.7 ± 0.7
C=NC(Cl)C(=C)/C(N)=C(/C)N>>C=NC(Cl)/C(C)=C(\N)C(C)=N  28.9 ± 0.8  -5.1 ± 0.8
C=C1N=C2CC1(SC)C(=S)S2>>CSC12C=C(N=C1C)SC2=S  75.3 ± 0.8  11.4 ± 0.8
C=C(C)/C(N)=C(\C)C=N>>C=C(C=N)C(N)=C(C)C  43.8 ± 0.7  6.2 ± 0.6
CC#C/C(O)=N\CN>>CC=C=C(O)/N=C/N  39.2 ± 0.6  -0.2 ± 0.6
C#C/C=C(\N)C(C)C>>C=C=CC(=N)C(C)C  44.4 ± 0.6  0.6 ± 0.6